Calculated reaction path (electronic energies, gas phase; from a machine-learned potential, ±1.3 kcal/mol)

C/N=C(/C)C1CO1 → C=N/C(C)=C\CO

16
reactant, positions in Å
C 1.4 1.6 0.2
C 0.6 0.3 -0.0
N 0.8 -0.3 -1.2
C 0.1 -1.5 -1.5
C -0.3 0.0 1.1
C -1.7 -0.2 0.9
O -0.9 -1.3 1.3
H 2.0 1.8 -0.7
H 0.8 2.4 0.5
H 2.1 1.4 1.1
H -0.4 -2.0 -0.7
H 0.8 -2.2 -2.0
H -0.7 -1.2 -2.2
H -0.0 0.5 2.0
H -2.4 0.2 1.6
H -2.1 -0.2 -0.1

16
transition state, 51.5 kcal/mol above the reactant
C 1.6 1.5 0.3
C 0.6 0.5 -0.0
N 1.0 -0.3 -1.1
C 0.0 -1.3 -1.5
C -0.5 0.4 0.8
C -1.6 -0.6 0.8
O -1.1 -1.8 0.9
H 2.5 1.5 -0.4
H 1.2 2.5 0.3
H 2.1 1.4 1.3
H -0.2 -2.0 -0.6
H 0.5 -1.9 -2.3
H -0.9 -0.9 -1.7
H -0.5 1.1 1.6
H -2.2 -0.4 1.7
H -2.3 -0.5 -0.1

16
product, -12.7 kcal/mol relative to the reactant
C 1.4 1.5 0.1
C 0.4 0.4 0.1
N 0.8 -0.7 -0.7
C 0.5 -0.7 -1.9
C -0.7 0.3 0.9
C -1.6 -0.9 0.9
O -0.9 -2.1 1.3
H 1.5 1.9 -0.9
H 1.1 2.3 0.8
H 2.4 1.2 0.4
H -0.1 -2.1 0.7
H 0.8 -1.5 -2.5
H 0.0 0.2 -2.4
H -0.9 1.2 1.5
H -2.4 -0.7 1.7
H -2.1 -1.0 -0.0

Bond lengths, start to saddle to product (Å; atoms in order): C4-H11 1.09, 1.12, 3.06; C5-O7 1.43, 2.33, 2.44; O7-H11 2.17, 1.78, 0.96